Substituent effects on [R]CC(=O)OOC ([1,3] hydrogen shift), computed (gas phase, electronic energies; closed-shell steps only; lowest routes found; machine-learned potential, ±0.5 kcal/mol)

R = cyclopropyl: COOC(=O)CC1CC1 → COO/C(O)=C/C1CC1

barrier, reaction energy (kcal/mol)
- methoxycarbonyl  67  +8
- dihydroxyboryl  67  +14
- trimethylsilyl  69  +23
- chloromethyl  73  +22
- 2-hydroxyethyl  77  +25
- cyclopropyl  78  +23
- aminomethyl  78  +22
- 2-oxopropyl  79  +22